Calculated barriers for different R in [R]C=C=O with hydroxyborane (addition) (electronic energies, gas phase; relative to separate molecules; lowest routes found; machine-learned potential)

R = isopropenyl: BO.C=C(C)C=C=O → C=C(C)C(BO)C=O

| R | barrier (eV) | reaction energy (eV) |
|---|---|---|
| methoxy | 0.30 ± 0.02 | -1.97 ± 0.02 |
| fluoro | 0.36 ± 0.02 | -2.05 ± 0.02 |
| carboxymethyl | 0.51 ± 0.03 | -1.55 ± 0.03 |
| cyclobutyl | 0.55 ± 0.03 | -1.50 ± 0.03 |
| hydroxymethyl | 0.66 ± 0.02 | -1.40 ± 0.02 |
| 4-fluorophenyl | 0.69 ± 0.04 | -1.34 ± 0.04 |
| cyanomethyl | 0.69 ± 0.02 | -1.59 ± 0.02 |
| 2-furyl | 0.70 ± 0.03 | -1.41 ± 0.03 |
| 4-methoxyphenyl | 0.76 ± 0.04 | -1.35 ± 0.04 |
| dimethylamino | 0.76 ± 0.02 | -1.66 ± 0.02 |
| methoxymethyl | 0.76 ± 0.02 | -1.55 ± 0.02 |
| isopropenyl | 0.78 ± 0.02 | -1.30 ± 0.02 |
| trifluoromethyl | 0.91 ± 0.03 | -1.45 ± 0.03 |